Isomers, calculated energies in eV (electronic energies, gas phase; best shapes found; ±0.02 eV)

| isomer | energy |
|---|---|
| O=C(S)/C=C(\O)CBr | 0.00 |
| O=C(/C=C(\O)S)CBr | 0.21 |
| O=C(CBr)CC(O)=S | 0.25 |
| O/C(S)=C\C(O)=C/Br | 1.07 |